Lowest calculated barriers found (gas phase, electronic energies; reactants and products apart; closed-shell steps only; machine-learned potential)

# CC(=O)C(C)(N)[SiH3]

| product | barrier (kcal/mol) | reaction energy (kcal/mol) | kind |
|---|---|---|---|
| C/C(N)=C(/C)O[SiH3] | 26.5 ± 0.6 | -13.5 ± 0.5 | [1,3] shift of a group |
| CC(=[NH2+])C(C)(O)[SiH2-] | 52.2 ± 0.5 | 32.9 ± 0.6 |  |
| C=C(O)C(C)(N)[SiH3] | 68.4 ± 0.5 | 10.7 ± 0.5 | [1,3] hydrogen shift |

# COCC(C=O)CBr

| product | barrier (kcal/mol) | reaction energy (kcal/mol) | kind |
|---|---|---|---|
| Br.C=C(C=O)COC | 56.7 ± 0.6 | 15.8 ± 0.6 | loss of hydrogen bromide |
| COC/C(=C\O)CBr | 71.5 ± 0.6 | 2.4 ± 0.6 | [1,3] hydrogen shift |
| C=O.CO/C=C/CBr | 72.3 ± 0.6 | 25.6 ± 0.6 | loss of formaldehyde |
| COCC(Br)CC=O | 79.4 ± 0.6 | -1.5 ± 0.6 |  |

# C=C=C=NCC1CCCO1

| product | barrier (kcal/mol) | reaction energy (kcal/mol) | kind |
|---|---|---|---|
| C=C1CCCO1.C=CC#N | 38.7 ± 0.7 | -24.1 ± 0.7 |  |
| C=C[C]/N=C\C1CCCO1 | 53.5 ± 0.8 | 6.7 ± 0.7 | [1,4] hydrogen shift |
| C1=COCC1.C=C=CN=C | 54.8 ± 0.7 | 18.5 ± 0.7 |  |
| C=C=C=NC/C=C/CCO | 86.9 ± 0.7 | 12.3 ± 0.7 |  |
| C=C1CCOC2CN=C1C2 | 88.5 ± 2.2 | -22.5 ± 0.7 |  |

# C/C(=C\S)NO.CC1(Cl)C=NC1

| product | barrier (kcal/mol) | reaction energy (kcal/mol) | kind |
|---|---|---|---|
| C[C@]1(Cl)CN[C@H]1[C@@](C)(C=S)NO | 9.7 ± 0.8 | -19.3 ± 0.8 | addition |
| C/C(=N\O)[C@H](S)[C@@H]1NC[C@]1(C)Cl | 16.7 ± 0.8 | -38.6 ± 0.8 | addition |
| C[C@]1(Cl)CN[C@@H]1[C@@](C)(C=S)NO | 16.8 ± 0.8 | -19.0 ± 0.8 | addition |

# CC1=C(C)SC(C)CC1

| product | barrier (kcal/mol) | reaction energy (kcal/mol) | kind |
|---|---|---|---|
| C=C(C)C(C)=S.C=CC | 55.2 ± 0.6 | 40.2 ± 0.6 | retro-[4+2] cycloaddition |
| C=CCCC(C)C(C)=S | 59.1 ± 0.6 | 21.5 ± 0.6 |  |
| C=CCC/C(C)=C(/C)S | 75.0 ± 0.6 | 23.9 ± 0.6 |  |
| CC(=S)[C@]1(C)CC[C@@H]1C | 80.2 ± 2.2 | 21.6 ± 0.6 | [1,3] shift of a group |

# BrC1=NNCC1.O=C(C1=NC1)C1=NS(=O)OO1

| product | barrier (kcal/mol) | reaction energy (kcal/mol) | kind |
|---|---|---|---|
| O=S1N=C(/C([O-])=C2\CN2C2(Br)CC[NH+]=N2)OO1 | 6.4 ± 1.2 | 1.7 ± 1.2 | addition |

# COC(O)(Cl)CSC(C)C

| product | barrier (kcal/mol) | reaction energy (kcal/mol) | kind |
|---|---|---|---|
| COC(=O)CSC(C)C.Cl | 16.7 ± 0.7 | -3.2 ± 0.7 | loss of hydrogen chloride |
| CO/C(O)=C\SC(C)C.Cl | 36.4 ± 0.7 | 23.6 ± 0.7 | loss of hydrogen chloride |
| CC(C)SCC(=O)Cl.CO | 45.6 ± 0.7 | 11.0 ± 0.7 | loss of methanol |
| C=CC.COC(O)(Cl)CS | 72.3 ± 0.8 | 25.4 ± 0.7 | loss of propene |
| CO/C(Cl)=C\SC(C)C.O | 74.6 ± 0.7 | 24.7 ± 0.7 | loss of water |
| COCC(O)(Cl)SC(C)C | 90.9 ± 0.8 | 13.6 ± 0.7 |  |

# C=C(Cl)N(C)S.CC(C)=NCBr

| product | barrier (kcal/mol) | reaction energy (kcal/mol) | kind |
|---|---|---|---|
| C=C(C)N(CBr)CC(Cl)N(C)S | 52.2 ± 0.8 | -24.1 ± 0.8 | addition |

# C[C@]1(N)P[C@@H]1N

| product | barrier (kcal/mol) | reaction energy (kcal/mol) | kind |
|---|---|---|---|
| CC(N)(P)C=N | 35.5 ± 2.0 | -2.6 ± 0.4 |  |
| C=C(N)C(N)P | 47.4 ± 0.4 | -0.6 ± 0.4 |  |
| CC(=N)PCN | 89.6 ± 0.4 | -5.4 ± 0.4 |  |

# CCON(C)B(O)OC

| product | barrier (kcal/mol) | reaction energy (kcal/mol) | kind |
|---|---|---|---|
| CC=O.CNB(O)OC | 59.3 ± 2.1 | -33.5 ± 0.6 | loss of acetaldehyde |
| C=NB(O)OC.CCO | 62.6 ± 0.6 | -13.8 ± 0.6 | loss of ethanol |
| C=C.COB(O)N(C)O | 71.0 ± 0.6 | 19.9 ± 0.6 | loss of ethylene |
| C=O.CCON(C)BO | 76.5 ± 0.6 | 47.0 ± 0.6 | loss of formaldehyde |
| C=[NH+]B([O-])OC.CCO | 77.0 ± 0.6 | 3.4 ± 0.6 | loss of ethanol |

# C[C@H](P)[C@@H](F)OS

| product | barrier (kcal/mol) | reaction energy (kcal/mol) | kind |
|---|---|---|---|
| C/C=C\F.POS | 63.0 ± 0.5 | 20.3 ± 0.5 |  |
| C/C(P)=C/F.OS | 69.1 ± 0.5 | 23.3 ± 0.5 |  |

# C#C[C@]12O[C@H]1P2.C/C(Br)=C(\N)F

| product | barrier (kcal/mol) | reaction energy (kcal/mol) | kind |
|---|---|---|---|
| C[C@@](Br)(/C=C/[C@]12O[C@H]1P2)C(=N)F | 26.8 ± 0.8 | -49.4 ± 0.8 | addition |